Calculated reaction energies (gas phase, no zero-point energy; products apart; from a machine-learned potential)

product, reaction energy (kcal/mol)

From CC(=O)OCNC(=O)CN=[N+]=[N-]
C=NC(=O)CN=[N+]=[N-].CC(=O)O	+28.6 ± 0.8
C=NC(=O)NCOC(C)=O.N#N	-50.9 ± 0.8
CC(=O)OCNC(=O)/C=N/N=N	+12.2 ± 0.8
C=N/N=N\C(=O)NCOC(C)=O	+19.4 ± 0.8

* * *

From CCNC(=O)CP(C)(C)=O
CCN1C(=O)CP1(C)(C)O	+31.8 ± 0.7
CCN/C(O)=C/P(C)(C)=O	+14.3 ± 0.7
CCN/C(O)=C\P(C)(C)=O	+19.4 ± 0.7
C=P(C)(C)O.CCN=C=O	+57.8 ± 0.7
C=P(C)(O)CC(=O)NCC	+40.5 ± 0.7
C=P(C)(C)OC(=O)NCC	+37.6 ± 0.7
CCN=C=O.CP(C)(C)=O	+21.2 ± 0.7

* * *

From CC1=CC(C)(C)C1C
C/C=C(\C)C=C(C)C	-6.8 ± 0.4
C/C=C(/C)C=C(C)C	-8.2 ± 0.3
C.CC1=CC(C)=C1C	+50.8 ± 0.3